Computed reactions and their energies (gas phase, electronic energies; closed-shell steps only; ±3 kJ/mol)

CC1=C[C@@H](C)[C@@H](N)[N:1]2[CH2:2][CH2:3][C@@H:4]12 → C/C(=C/[C@@H](C)[C@@H](N)[N:1]=[CH2:2])[CH:4]=[CH2:3] (rearrangement): broken N1–C4, C2–C3; energy change 37 kJ/mol

CC1=C[C@@H](C)[C@@H:1]([NH2:2])[N:3]2[C@H]1C[CH2:4]2 → CC1=C[C@@H](C)[CH:1]=[N:3][C@H]1C[CH2:4][NH2:2] (rearrangement): broken C1–N2, N3–C4; formed N2–C4; energy change -54 kJ/mol

C[C@H]1[C@@H]([NH2:3])N2CC[C@H]2[C:1](C)=[CH:2]1 → C[C@H]1[C@@H]2N3CC[C@H]3[C@:1](C)([CH2:2]1)[NH:3]2 (rearrangement): broken N3–H4; formed C1–N3, C2–H4; energy change -34 kJ/mol

CC1=C[C@@H](C)[C@@H:1](N)[N:2]2CC[C@@H:3]12 → C/C(=C/C(C)[CH2:1]N)[C:3]1=[N:2]CC1 (rearrangement): broken C1–N2, C3–H4; formed C1–H4; energy change 41 kJ/mol

CC1=C[C@@H:1](C)[C@@H:2]([NH2:3])N2CC[C@@H]12 → C/C(=C/[CH2:1]C)C1CCN1[CH:2]=[NH:3] (rearrangement): broken C1–C2, N3–H4; formed C1–H4; energy change 26 kJ/mol